Calculated reaction energies (electronic energies, gas phase; reactants and products apart; closed-shell steps only)

product, reaction energy (kJ/mol)

# CC1=C=CNC(C)N1C
C#C/C(C)=N/C.CC=N	25 ± 3  (retro-[4+2] cycloaddition)
C/C=N\C.CC#CC=N	23 ± 3  (retro-[4+2] cycloaddition)


# C/C(=C/Cl)CC(C)C(C)(C)F
CC(C)=C(C)C/C(C)=C\Cl.F	72 ± 3  (loss of hydrogen fluoride)
C=C(C)C(C)C/C(C)=C\Cl.F	77 ± 3  (loss of hydrogen fluoride)
C=C(C)CCl.C=CC(C)(C)F	111 ± 3
C[C@@H]1C[C@H](C)[C@@](C)(F)C[C@@H]1Cl	-84 ± 3
CC1=CCC(C(C)(C)F)C1.Cl	0 ± 3  (loss of hydrogen chloride)
C[C@@H]1C[C@@](C)(CCl)C[C@]1(C)F	-71 ± 3


# C#C[SiH2]C.C1O[C@@H]2O[C@@H]2S1
C#C[Si@@H](C)O[C@@H]1CSCO1	-289 ± 3
C#C[Si@@H](C)O[C@H]1COCS1	-260 ± 3


# COC(=O)C([O-])CC=O
COC(=O)C(=O)CC[O-]	46 ± 2  ([1,3] hydrogen shift)
COC(=O)C(O)/C=C\[O-]	-44 ± 2  ([1,3] hydrogen shift)
COC(=O)C([O-])/C=C\O	59 ± 2  ([1,3] hydrogen shift)